Computed reactions, easiest found (gas phase, electronic energies; reactants and products apart; closed-shell steps only; from a machine-learned potential)

CCC1=C(O)CC1(C)CC
  C=C(O)/C(CC)=C(/C)CC   energy change -4 ± 1 kcal/mol, barrier 37 ± 1 kcal/mol
  CC[C@@H]1C(=O)C[C@@]1(C)CC   energy change -13 ± 1 kcal/mol, barrier 67 ± 1 kcal/mol
  CCC(=C=O)C(C)(C)CC   energy change -8 ± 1 kcal/mol, barrier 74 ± 1 kcal/mol
  CC=C=C(O)CC(C)CC   energy change 10 ± 1 kcal/mol, barrier 101 ± 1 kcal/mol

---

C=C(N)C(=O)F.NC(Cl)Br
  C=C(N)C(=O)NC(Cl)Br.F   energy change -7 ± 1 kcal/mol, barrier 35 ± 1 kcal/mol
  C[C@@](N)(N[C@H](Cl)Br)C(=O)F   energy change -14 ± 1 kcal/mol, barrier 46 ± 1 kcal/mol

---

C=NC1(F)O[C@@H](O)O[C@H](O)O1
  C=NC(F)(OC=O)OC(O)O   energy change -2 ± 1 kcal/mol, barrier 45 ± 1 kcal/mol

---

CCC(O)/C=C(\O)C(C)C
  CC/C=C/C(=O)C(C)C.O   energy change 4 ± 1 kcal/mol, barrier 30 ± 1 kcal/mol
  C=C.CC(C)C(O)/C=C/O   energy change 34 ± 1 kcal/mol, barrier 69 ± 1 kcal/mol
  C=C(O)C(C)C.CCC=O   energy change 17 ± 1 kcal/mol, barrier 75 ± 1 kcal/mol
  CCC(O)C=C=C(C)C.O   energy change 30 ± 1 kcal/mol, barrier 91 ± 1 kcal/mol
  CCC.CCC(O)C=C=O   energy change 22 ± 1 kcal/mol, barrier 95 ± 1 kcal/mol

---

NC1(CS)CN1.O=CSC1=NC1
  N[C@@]1(CS[C@H](O)SC2=NC2)CN1   energy change -13 ± 1 kcal/mol, barrier 37 ± 1 kcal/mol
  N[C@@]1(CS[C@]2(SC=O)CN2)CN1   energy change -27 ± 1 kcal/mol, barrier 40 ± 1 kcal/mol
  C/N=C(/NC1(CS)CN1)SC=O   energy change -44 ± 1 kcal/mol, barrier 70 ± 1 kcal/mol

---

CC1=C(F)S1
  C=CC(F)=S   energy change -43 ± 1 kcal/mol, barrier 29 ± 1 kcal/mol
  CC(F)=C=S   energy change -26 ± 1 kcal/mol, barrier 32 ± 1 kcal/mol
  C=C=C(F)S   energy change -14 ± 1 kcal/mol, barrier 40 ± 1 kcal/mol
  CC#CSF   energy change -10 ± 1 kcal/mol, barrier 55 ± 2 kcal/mol

---

C=CN1CC1N.SC1=C2CC2=CO1
  N[C@@H]1CN1CC[C@@]12CC1=COC2=S   energy change -42 ± 1 kcal/mol, barrier 21 ± 1 kcal/mol
  N=CC/N=C/C[C@@H]1OC(S)=C2C[C@@H]21   energy change -50 ± 1 kcal/mol, barrier 31 ± 1 kcal/mol
  C[C@@H]([C@H]1OC(S)=C2C=C21)N1C[C@H]1N   energy change -5 ± 1 kcal/mol, barrier 43 ± 1 kcal/mol
  C=CN1C[C@@]1(N)[C@@]1(S)OCC2=C1C2   energy change -18 ± 1 kcal/mol, barrier 54 ± 1 kcal/mol

---

COC1CP1F.OC1COP1
  COCCP(F)OC1COP1   energy change -41 ± 1 kcal/mol, barrier 49 ± 1 kcal/mol
  CO[C@@H]1CC[C@H](O)POP1F   energy change -63 ± 1 kcal/mol, barrier 70 ± 2 kcal/mol

---

CC[C@@H](CN)[C@@H](N)CC
  C/C=C\C(CC)CN.N   energy change 15 ± 1 kcal/mol, barrier 80 ± 1 kcal/mol
  C=N.CCCC(N)CC   energy change 22 ± 1 kcal/mol, barrier 108 ± 1 kcal/mol

---

BC1(O)C=C1.CC1OC=C1O
  B[C@@]1(O)C[C@@H]1[C@@H]1O[C@@H](C)C1=O   energy change -71 ± 1 kcal/mol, barrier 11 ± 1 kcal/mol

---

C=NC(=O)N=O.COC(=S)C=O
  COC(=S)C1OCN=C(N=O)O1   energy change -20 ± 2 kcal/mol, barrier 12 ± 2 kcal/mol
  COC1(C=O)CN=C(N=O)OS1   energy change -2 ± 2 kcal/mol, barrier 26 ± 2 kcal/mol
  C=NC(=O)N(O)SC(=C=O)OC   energy change -16 ± 2 kcal/mol, barrier 28 ± 2 kcal/mol

---

C=C([BH2-][OH+]/C=C/[SiH2]C)C#CO
  C=C([BH2-]/[O+]=C/C[SiH2]C)C=C=O   energy change -44 ± 1 kcal/mol, barrier 27 ± 1 kcal/mol
  C=C([BH2-][OH+]/C=C/[SiH2]C)C=C=O   energy change -31 ± 1 kcal/mol, barrier 60 ± 1 kcal/mol
  C=C1[BH2-][OH+][C@@H]2C[Si@H](C)C(O)=C12   energy change -66 ± 1 kcal/mol, barrier 68 ± 1 kcal/mol